Loss of isocyanic acid, calculated barrier and reaction energy (electronic energies, gas phase; products apart; closed-shell steps only; from a machine-learned potential, ±3 kJ/mol)

barrier, reaction energy in kJ/mol
- NC(=O)CC(=O)CC(=O)OO → C=C(O)CC(=O)OO.N=C=O: 192, +106
- NC(=O)CC(=O)CF → C=C(O)CF.N=C=O: 193, +109
- NC(=O)CC(=O)CF → CC(=O)CF.N=C=O: 347, +62
- C#CC(C)(CO)C(N)=O → C#CC(C)CO.N=C=O: 376, +72
- CC[C@H](Cl)[C@@](C)(N)C(N)=O → CC[C@H](Cl)[C@@H](C)N.N=C=O: 396, +83
- NC(=O)C1=CCCCN1 → C1=CNCCC1.N=C=O: 441, +90